Calculated barriers for different R in [R]C(=C)CC[O-] (loss of ethylene) (electronic energies, gas phase; products in contact; closed-shell steps only; lowest routes found; from a machine-learned potential)

R = benzyl: C=C(CC[O-])Cc1ccccc1 → C=C.C=C([O-])Cc1ccccc1

R,barrier / kcal/mol,reaction energy / kcal/mol
trifluoromethyl,41.1 ± 0.6,-8.2 ± 0.6
isopropyl,43.9 ± 0.3,-2.2 ± 0.3
cyano,40.1 ± 0.5,-8.5 ± 0.5
methoxymethyl,46.6 ± 0.4,-1.7 ± 0.3
4-chlorophenyl,42.4 ± 0.9,-3.4 ± 0.8
4-fluorophenyl,41.0 ± 0.9,-5.1 ± 0.8
dimethylamino,47.1 ± 0.6,-6.7 ± 0.6
isopropenyl,47.6 ± 0.3,-3.4 ± 0.3
4-pyridyl,40.7 ± 0.8,-5.0 ± 0.8
amino,54.3 ± 0.4,4.0 ± 0.4
benzyl,49.0 ± 0.5,0.3 ± 0.5
ethyl,45.6 ± 0.3,-2.2 ± 0.3
phenyl,40.4 ± 0.5,-5.4 ± 0.4
4-aminophenyl,41.7 ± 0.9,-4.7 ± 0.8
4-methylphenyl,42.7 ± 0.5,-3.1 ± 0.5
methoxy,43.0 ± 0.3,-11.8 ± 0.3
tert-butyl,43.3 ± 0.4,-7.9 ± 0.4
hydroxymethyl,57.9 ± 0.3,5.6 ± 0.3